Calculated reactions and barriers (electronic energies, gas phase; relative to the pair in contact; products in contact; closed-shell steps only; machine-learned potential)

COCO[CH2:1]P(C)C.C[O-:2]>>COCO[CH-:1]P(C)C.C[OH:2]
broken C1-H3; formed H3-O2
ΔE 0.38 ± 0.03 eV   Ea = 0.52 ± 0.03 eV

COC[O:1][CH2:2]P(C)C.C[O-:3]>>COC[O-:1].CP(C)[CH2:2][O:3]C
broken O1-C2; formed C2-O3
ΔE -0.34 ± 0.03 eV   Ea = 1.31 ± 0.03 eV

COCO[CH2:1][P:2](C)C.C[O-:3]>>COCO[CH2-:1].C[P:2](C)[O:3]C
broken C1-P2; formed P2-O3
ΔE 1.21 ± 0.03 eV   Ea = 2.28 ± 0.04 eV

COCOC[CH2:1][C:2](O)=[O:3].[O-]P(O)(=[O:4])[OH:5]>>COCOC[CH2:1][O:4]P(=O)(O)[O-:5].O[C:2][OH:3]
broken C1-C2, O5-H6; formed C1-O4, O3-H6
ΔE 2.13 ± 0.04 eV   Ea = 4.20 ± 0.04 eV

C#[C:1]COCOC.C[S-:2]>>[CH-]=[C:1](COCOC)[S:2]C
formed C1-S2
ΔE 0.45 ± 0.03 eV   Ea = 0.57 ± 0.03 eV

COCOCC#[CH:1].C[S-:2]>>COCOC/[C-]=[CH:1]\[S:2]C
formed C1-S2
ΔE 0.39 ± 0.03 eV   Ea = 0.66 ± 0.03 eV

C#[C:2][CH2:1]OCOC.C[S-:3]>>C#[C-:2].COCO[CH2:1][S:3]C
broken C1-C2; formed C1-S3
ΔE 0.99 ± 0.03 eV   Ea = 2.16 ± 0.03 eV

CO[CH2:1][O:2]CCC(=O)O.[Cl-:3]>>CO[CH2:1][Cl:3].O=C(O)CC[O-:2]
broken C1-O2; formed C1-Cl3
ΔE 1.57 ± 0.03 eV   Ea = 2.03 ± 0.03 eV

COCOC[CH2:1][C:2](=O)O.[Cl-:3]>>COCOC[CH2:1][Cl:3].O=[C-:2]O
broken C1-C2; formed C1-Cl3
ΔE 2.88 ± 0.03 eV   Ea = 3.40 ± 0.03 eV

COC[O:2][CH2:1]c1ccc(Cl)cc1.[Cl-:3]>>COC[O-:2].Clc1ccc([CH2:1][Cl:3])cc1
broken C1-O2; formed C1-Cl3
ΔE 1.37 ± 0.04 eV   Ea = 2.11 ± 0.04 eV

CCCOCO[CH3:1].O=[N+]=[O:2]>>CCCOC[O+]=[CH2:1].O=N[OH:2]
broken C1-H3; formed H3-O2
ΔE -0.93 ± 0.03 eV   Ea = 1.75 ± 0.09 eV

COCO[CH2:1][O:2]c1ccccc1.[Br-:3]>>COCO[CH2:1][Br:3].c1ccc([O-:2])cc1
broken C1-O2; formed C1-Br3
ΔE 0.98 ± 0.04 eV   Ea = 1.65 ± 0.04 eV

[Br-:5].c1ccc(OC[O:4][CH2:3][O:2][CH3:1])cc1>>[CH3:1][Br:5].[O:2]=[CH2:3].c1ccc(OC[O-:4])cc1
broken C1-O2, C3-O4; formed C1-Br5
ΔE 1.54 ± 0.04 eV   Ea = 2.02 ± 0.04 eV

COC[O:1][CH2:2]Oc1ccccc1.[Br-:3]>>COC[O-:1].c1ccc(O[CH2:2][Br:3])cc1
broken O1-C2; formed C2-Br3
ΔE 1.85 ± 0.04 eV   Ea = 2.20 ± 0.04 eV

COCO[CH2:1][O:2][c:3]1ccccc1.[Br-:4]>>COCO[CH:1]=[O:2].[BrH:4].c1cc[c-:3]cc1
broken C1-H5, O2-C3; formed H5-Br4
ΔE 2.81 ± 0.04 eV   Ea = 4.48 ± 0.04 eV

COC[O:1][CH2:2]P(C)C.[Br-:3]>>COC[O-:1].CP(C)[CH2:2][Br:3]
broken O1-C2; formed C2-Br3
ΔE 1.51 ± 0.03 eV   Ea = 1.80 ± 0.03 eV

CO[CH2:1][O:2]CP(C)C.[Br-:3]>>CO[CH2:1][Br:3].CP(C)C[O-:2]
broken C1-O2; formed C1-Br3
ΔE 1.79 ± 0.03 eV   Ea = 1.98 ± 0.03 eV

COCO[CH2:1][Br:2].[F-:3]>>COCO[CH2:1][F:3].[Br-:2]
broken C1-Br2; formed C1-F3
ΔE -1.39 ± 0.02 eV   Ea = 0.36 ± 0.02 eV

BrCO[CH2:1][O:2][CH3:3].[F-:4]>>BrCO[CH:1]=[O:2].[CH3-:3].[FH:4]
broken C1-H5, O2-C3; formed H5-F4
ΔE 2.44 ± 0.09 eV   Ea = 2.82 ± 0.09 eV

COCOCc1ccc(C)c[cH:1]1.[OH-:2]>>COCOCc1ccc(C)c[c-:1]1.[OH2:2]
broken C1-H3; formed H3-O2
ΔE 0.45 ± 0.02 eV   Ea = 0.50 ± 0.02 eV

COCOCc1ccc(C)c[cH:1]1.[OH-:2]>>COCOCC1=C[CH-]C(C)=C[CH:1]1[OH:2]
formed C1-O2
ΔE 0.58 ± 0.02 eV   Ea = 0.72 ± 0.02 eV

COC[O:2][CH2:1]c1ccc(C)cc1.[OH-:3]>>COC[O-:2].Cc1ccc([CH2:1][OH:3])cc1
broken C1-O2; formed C1-O3
ΔE -0.20 ± 0.02 eV   Ea = 1.28 ± 0.02 eV

Cc1ccc(COC[O:1][CH3:2])cc1.[OH-:3]>>Cc1ccc(COC[O-:1])cc1.[CH3:2][OH:3]
broken O1-C2; formed C2-O3
ΔE -0.64 ± 0.02 eV   Ea = 1.38 ± 0.02 eV

COCO[CH2:1][c:2]1ccc(C)cc1.[OH-:3]>>COCO[CH2:1][O-:3].Cc1cc[cH:2]cc1
broken C1-C2, O3-H4; formed C1-O3, C2-H4
ΔE -0.06 ± 0.02 eV   Ea = 4.28 ± 0.02 eV

C[O:2][CH2:1]OCC1CCC1.O=[N+:3]=O>>C1CC(C[O+]=[CH2:1])C1.C[O:2][N+:3](=O)[O-]
broken C1-O2; formed O2-N3
ΔE -0.23 ± 0.04 eV   Ea = 0.14 ± 0.04 eV

C[O:2][CH2:1]OCCO.O=[N+:3]=O>>C[O:2][N+:3](=O)[O-].OCC[O+]=[CH2:1]
broken C1-O2; formed O2-N3
ΔE -0.26 ± 0.03 eV   Ea = 0.11 ± 0.03 eV